Calculated reactions, lowest barriers found (electronic energies, gas phase; reactants and products apart; closed-shell steps only)

Reactions of C/C=N/C(F)=S.O=C1C(F)N1O
* C=CN(C(F)=S)[C@@]1(O)[C@H](F)N1O, Ea = 28.2 ± 0.8 kcal/mol, reaction energy -22.8 ± 0.9 kcal/mol
* C[C@@H](/N=C(/F)S)[C@]1(F)C(=O)N1O, Ea = 38.9 ± 0.8 kcal/mol, reaction energy -19.3 ± 0.8 kcal/mol

Reactions of O=C=C=C1ONCCS1
* N=CCSC(=O)C=C=O, Ea = 41.4 ± 0.6 kcal/mol, reaction energy -59.5 ± 0.6 kcal/mol

Reactions of CC1(C)CCCCC1F
* CC1(C)C=CCCC1.F, Ea = 61.1 ± 0.6 kcal/mol, reaction energy 14.9 ± 0.6 kcal/mol

Reactions of C#C/C(O)=N\O.CN/N=C\CS
* C#CC(=O)NO.CN/N=C\CS, Ea = 13.3 ± 0.8 kcal/mol, reaction energy -5.4 ± 0.8 kcal/mol

Reactions of CC(=C/CS)/C(C)=C(\C)Cl
* C=C(Cl)/C(C)=C(/C)CCS, Ea = 42.9 ± 0.7 kcal/mol, reaction energy 4.8 ± 0.7 kcal/mol
* C=C/C(C)=C(/C)C(C)(S)Cl, Ea = 51.0 ± 0.7 kcal/mol, reaction energy 10.3 ± 0.7 kcal/mol
* CC1=CCS[C@@]1(C)[C@@H](C)Cl, Ea = 51.1 ± 2.1 kcal/mol, reaction energy -18.1 ± 0.7 kcal/mol

Reactions of CC[C@@]12[BH2-][OH+][C@]1(C)CC2
* BOC1=C(CC)CC1.C, Ea = 80.8 ± 0.6 kcal/mol, reaction energy -9.5 ± 0.7 kcal/mol

Reactions of C=C(C#CC)C(C)N
* C=C=C=CC.CC=N, Ea = 60.4 ± 0.6 kcal/mol, reaction energy 31.8 ± 0.6 kcal/mol
* CC#C[C@@]1(C)C[C@H]1N, Ea = 78.5 ± 2.1 kcal/mol, reaction energy 9.4 ± 0.6 kcal/mol
* C=C1/C(=C\C)NC1C, Ea = 79.4 ± 0.6 kcal/mol, reaction energy -2.6 ± 0.6 kcal/mol
* CC1=C=C(C)C(C)N1, Ea = 86.8 ± 0.6 kcal/mol, reaction energy 14.8 ± 0.6 kcal/mol
* C=CC#CC.CC=N, Ea = 100.4 ± 0.6 kcal/mol, reaction energy 21.2 ± 0.6 kcal/mol

Reactions of ClC1=CNOC1.O=CC(F)Br
* F[C@@H](Br)CO[C@]1(Cl)C=NOC1, Ea = 32.7 ± 0.8 kcal/mol, reaction energy -26.6 ± 0.8 kcal/mol
* FC1(Cl)C=NOC1.O/C=C/Br, Ea = 54.0 ± 2.2 kcal/mol, reaction energy -10.1 ± 0.8 kcal/mol

Reactions of C=C/C=N\N(S)CCN
* C=C/C=[NH+]\N([S-])CCN, Ea = 33.5 ± 0.6 kcal/mol, reaction energy 17.4 ± 2.1 kcal/mol
* NCCN1N=CCCS1, Ea = 46.4 ± 2.1 kcal/mol, reaction energy -21.2 ± 0.6 kcal/mol
* C=CC/N=N/S.C=CN, Ea = 55.0 ± 0.7 kcal/mol, reaction energy 13.7 ± 0.6 kcal/mol
* NCCC/C=C\N=N\S, Ea = 55.2 ± 0.6 kcal/mol, reaction energy -10.3 ± 0.6 kcal/mol

Reactions of C[C@@H]1CS[C@@]1(N)CO
* CC(CS)/C(N)=C/O, Ea = 30.9 ± 0.6 kcal/mol, reaction energy 3.4 ± 0.6 kcal/mol
* CC(CS)C(=N)CO, Ea = 34.8 ± 0.6 kcal/mol, reaction energy 1.5 ± 0.6 kcal/mol
* C=CC.NC(=S)CO, Ea = 57.8 ± 0.6 kcal/mol, reaction energy 13.2 ± 0.6 kcal/mol
* CCCSC(=N)CO, Ea = 98.1 ± 0.6 kcal/mol, reaction energy -0.4 ± 0.6 kcal/mol

Reactions of CC(S)CCP(C)N
* C=CC(C)S.CPN, Ea = 64.0 ± 0.6 kcal/mol, reaction energy 30.0 ± 0.6 kcal/mol
* C/C=C/CP(C)N.S, Ea = 69.4 ± 0.6 kcal/mol, reaction energy 19.6 ± 0.6 kcal/mol
* C=CCCP(C)N.S, Ea = 70.8 ± 0.6 kcal/mol, reaction energy 23.5 ± 0.6 kcal/mol
* C/C=C\CP(C)N.S, Ea = 70.8 ± 0.6 kcal/mol, reaction energy 19.4 ± 0.6 kcal/mol
* CC=S.CCP(C)N, Ea = 79.8 ± 0.6 kcal/mol, reaction energy 22.6 ± 0.6 kcal/mol
* C.CP(N)CCC=S, Ea = 91.1 ± 2.1 kcal/mol, reaction energy 20.1 ± 0.6 kcal/mol
* CP(N)CCCCS, Ea = 92.6 ± 0.6 kcal/mol, reaction energy 2.1 ± 0.6 kcal/mol

Reactions of C#CC/C=C/O.N=C(N)CS
* N=C(CS)N/C=C/C/C=C/O, Ea = 48.1 ± 0.8 kcal/mol, reaction energy -32.9 ± 0.8 kcal/mol